Easiest reactions found, calculated (gas phase, electronic energies; relative to separate molecules; machine-learned potential, ±0.03 eV)

Start: NC(C=O)CS.O/C=C(\O)S

| product | reaction energy (eV) | barrier (eV) | kind |
|---|---|---|---|
| N[C@@H](CS)[C@@H](O)[C@@H](O)C(O)=S | -1.22 | 0.47 | addition |
| N[C@@H](CS)[C@@H](O)[C@H](O)C(O)=S | -1.53 | 0.52 | addition |
| N[C@@H](CS)[C@@H](O)[C@@H](O)C(=O)S | -1.45 | 0.57 | addition |
| N[C@@H](CS)[C@H](O)[C@@](O)(S)C=O | -0.93 | 0.86 | addition |
| N/C(=C\OC(O)(S)CO)CS | -0.62 | 1.59 | addition |
| N[C@@H](CS)[C@H](O)O/C=C(\O)S | -0.52 | 1.72 | addition |
| N[C@@H](CS)CO[C@@H](O)C(=O)S | -1.05 | 2.01 | addition |